Computed reactions and their energies (gas phase, electronic energies; reactants and products apart; closed-shell steps only)

product, reaction energy (kJ/mol)

Start: N#CCC(O)(O)c1ccncc1
C=C=N.O=C(O)c1ccncc1	96 ± 4
N#CCC(=O)c1ccncc1.O	39 ± 4  (loss of water)
CC#N.O=C(O)c1ccncc1	-20 ± 4
C=C=NC1C=NC=CC1=C(O)O	237 ± 4  ([3,3] sigmatropic shift)
N#CC[C@@]1(O)O[C@]12C=CN=CC2	181 ± 4
N#CCC(=O)O.c1ccncc1	11 ± 4
N#CC1C(O)(O)C12C=CNC=C2	150 ± 4

Start: COCC(O)(O)Cc1ccco1
COCC(=O)Cc1ccco1.O	49 ± 2  (loss of water)
CO[C@@H]1C(O)(O)C[C@]12C=CCO2	81 ± 2
COCC(O)(O)CC=C=CC=O	122 ± 2
COCC(O)(O)/C=C1/C=CCO1	65 ± 2  ([1,5] hydrogen shift)
COCC(O)(O)/C=C1\CC=CO1	74 ± 2  ([1,3] hydrogen shift)

Start: CC(C)C=N.OCOCNO
CC(C)C(N)ONCOCO	-67 ± 3  (addition)
CC(C)C=N.[O-][NH2+]COCO	82 ± 3

Start: CC(C)C(O)(O)CN
CC(C)C(=O)CN.O	46 ± 2  (loss of water)
CC(C)=C(O)CN.O	82 ± 2  (loss of water)
CCC.NCC(=O)O	12 ± 2
CC(C)C(O)(O)C=N.[H][H]	137 ± 2  (loss of hydrogen)

Start: CC(O)(O)[Si](C)(C)C
CC(=O)[Si](C)(C)C.O	37 ± 2  (loss of water)
C=C(O)[Si](C)(C)C.O	60 ± 2  (loss of water)
C.CC(=O)[Si](C)(C)O	-76 ± 2  (loss of methane)
C.CC1(O)O[Si]1(C)C	59 ± 2  (loss of methane)
C.C[Si](C)(C)C(=O)O	-24 ± 2  (loss of methane)

Start: CS(=O)CC(O)(O)c1ccc(N)cc1
Nc1ccc(C(=O)O)cc1.[CH2-][S+](C)O	110 ± 4
C[S+](O)[CH-]C(O)(O)c1ccc(N)cc1	131 ± 4  ([1,3] hydrogen shift)
COC(O)(CSO)c1ccc(N)cc1	45 ± 4

Start: C=CC(C)CCC(=O)NCN
C=CC(C)CC/C(O)=N/CN	51 ± 3

Start: CO/C(C)=C(/O)C(C)O
CO[C@@H](C)C(=O)[C@H](C)O	-42 ± 2  ([1,3] hydrogen shift)
C=C/C(O)=C(/C)OC.O	56 ± 2  (loss of water)
C.CO/C(C)=C(/O)C=O	24 ± 2  (loss of methane)
C=C=C(O)C(C)O.CO	138 ± 2  (loss of methanol)